Calculated reaction energies (gas phase, electronic energies; products apart; machine-learned potential, ±0.6 kcal/mol)

From C/C=C\ON(C)CCC

| product | reaction energy (kcal/mol) |
|---|---|
| CC/C=N/C.CCC=O | -28.7 |
| C=NCCC.CCC=O | -25.3 |
| CC/C=N\C.CCC=O | -24.9 |
| CC[C@H]1ON(C)C[C@H]1C | -14.3 |

From C=COCC(F)=C=CC

| product | reaction energy (kcal/mol) |
|---|---|
| C=C(F)/C(=C\C)CC=O | -33.5 |
| C=C(F)/C(=C/C)CC=O | -36.9 |
| C=COC=C=C=CC.F | 16.1 |
| C.C#C/C(F)=C/OC=C | 22.2 |